Calculated reaction energies (gas phase, electronic energies; products apart, ions in contact; closed-shell steps only)

From CC(C)(C=C=CS)CO
1. C=O.CC(C)=C/C=C\S; reaction energy 3.2 ± 0.6 kcal/mol
2. C=O.CC(C)=C/C=C/S; reaction energy 3.4 ± 0.6 kcal/mol
3. CC(C)(/C=C\C=S)CO; reaction energy -11.9 ± 0.6 kcal/mol
4. CC(C)(CO)CC1=CS1; reaction energy 14.8 ± 0.7 kcal/mol
5. C#CCS.C=C(C)CO; reaction energy 29.1 ± 0.6 kcal/mol
6. CC1(C)COC1/C=C\S; reaction energy -3.4 ± 0.6 kcal/mol
7. C=O.CC(C)C=C=CS; reaction energy 21.0 ± 0.6 kcal/mol


From CN/C=C(\NN)ON
1. CNC=C=[NH+]N.N[O-]; reaction energy 70.5 ± 2.1 kcal/mol


From CC1=CN([C@@H](O)S)[C@@H](F)O1
1. CC1=CN(C=O)C(F)O1.S; reaction energy -2.7 ± 0.7 kcal/mol
2. CC1=CNC(F)O1.OC=S; reaction energy 7.1 ± 0.7 kcal/mol
3. CC1=CN(C=S)C(F)O1.O; reaction energy -1.0 ± 0.7 kcal/mol
4. C[C@H]1C=N[C@@H](F)O1.OC=S; reaction energy 5.2 ± 0.7 kcal/mol
5. C[C@H]1C=N[C@@H](F)O1.O=CS; reaction energy 4.3 ± 0.7 kcal/mol
6. C[C@]12CN([C@H](S)O1)[C@@H](F)O2; reaction energy -5.3 ± 0.7 kcal/mol